Easiest reactions found, calculated (electronic energies, gas phase; reactants and products apart; closed-shell steps only; from a machine-learned potential)

Reactions of CC1=CC1OC(=O)CBr
1. CC1(OC(=O)CBr)C=C1; activation energy 25.9 ± 0.6 kcal/mol; energy change +2.9 ± 0.6 kcal/mol
2. C[C@]12C[C@H]1O/C(=C/Br)O2; activation energy 57.3 ± 0.7 kcal/mol; energy change +0.4 ± 0.6 kcal/mol
3. C[C@H]1[C@@H]2O/C(=C/Br)O[C@H]12; activation energy 62.5 ± 0.7 kcal/mol; energy change +3.9 ± 0.6 kcal/mol
4. C=C1[C@H]2[C@@H]1O[C@]2(O)CBr; activation energy 62.6 ± 0.6 kcal/mol; energy change +20.9 ± 0.6 kcal/mol
5. CC1=CC1O/C(O)=C\Br; activation energy 70.0 ± 0.6 kcal/mol; energy change +28.1 ± 0.6 kcal/mol

* * *

Reactions of CNC=N.O=C=C1NS1
1. N=CNCC1(C=O)NS1; activation energy 33.7 ± 0.6 kcal/mol; energy change -52.7 ± 0.6 kcal/mol

* * *

Reactions of CC(F)C#CCCF
1. C=CC#CCCF.F; activation energy 60.8 ± 0.6 kcal/mol; energy change +11.3 ± 0.6 kcal/mol
2. C=CC#CC(C)F.F; activation energy 61.9 ± 0.6 kcal/mol; energy change +11.2 ± 0.6 kcal/mol
3. CC=C=C=CCF.F; activation energy 69.3 ± 0.6 kcal/mol; energy change +20.6 ± 0.6 kcal/mol
4. CC1C(F)=C1CCF; activation energy 76.9 ± 2.1 kcal/mol; energy change +24.4 ± 0.6 kcal/mol
5. CC(F)C(F)=C1CC1; activation energy 79.1 ± 0.6 kcal/mol; energy change +3.7 ± 0.6 kcal/mol
6. C=C=C(CF)C(C)F; activation energy 79.6 ± 0.6 kcal/mol; energy change -1.2 ± 0.6 kcal/mol
7. C#CCCF.C=CF; activation energy 111.8 ± 0.6 kcal/mol; energy change +27.8 ± 0.6 kcal/mol

* * *

Reactions of CCN(C)C(Cl)Br
1. C/N=C/Cl.CCBr; activation energy 69.0 ± 0.6 kcal/mol; energy change +13.3 ± 0.5 kcal/mol
2. CN(CBr)CCCl; activation energy 87.6 ± 0.5 kcal/mol; energy change -3.0 ± 0.5 kcal/mol

* * *

Reactions of C1C[C@H]2C[C@H]2O1.C=C/C(C)=C\S
1. C/C(=C/S)[C@H](C)[C@@]12C[C@@H]1CCO2; activation energy 61.2 ± 2.2 kcal/mol; energy change -26.2 ± 0.8 kcal/mol

* * *

Reactions of CSC(=S)C#CC1CCC1
1. C=S.S=C=C=CC1CCC1; activation energy 50.1 ± 0.7 kcal/mol; energy change +34.1 ± 0.7 kcal/mol
2. CSC(S)=C=C=C1CCC1; activation energy 52.3 ± 0.8 kcal/mol; energy change +14.1 ± 0.7 kcal/mol
3. CSC(S)=C=C1[C@@H]2CC[C@H]12; activation energy 67.1 ± 0.7 kcal/mol; energy change +27.5 ± 0.7 kcal/mol

* * *

Reactions of COCCC(C)CC=O
1. C=CCCOC.C=CO; activation energy 63.8 ± 0.4 kcal/mol; energy change +34.6 ± 0.4 kcal/mol
2. COCCC(C)/C=C/O; activation energy 73.5 ± 0.4 kcal/mol; energy change +10.0 ± 0.4 kcal/mol
3. C=C(C)CCOC.C=O; activation energy 74.7 ± 0.4 kcal/mol; energy change +31.1 ± 0.4 kcal/mol
4. CC(C)CCOCC=O; activation energy 96.0 ± 0.4 kcal/mol; energy change +2.0 ± 0.4 kcal/mol
5. C/C=C/C=O.CCOC; activation energy 97.0 ± 0.4 kcal/mol; energy change +19.7 ± 0.4 kcal/mol

* * *

Reactions of C=C(F)c1ccno1.OCCPS
1. OCCP(S)CC(F)c1ccno1; activation energy 35.4 ± 0.9 kcal/mol; energy change -25.9 ± 0.9 kcal/mol
2. OCCP(S)C/C(F)=C1\CC=NO1; activation energy 45.5 ± 2.2 kcal/mol; energy change -5.9 ± 0.9 kcal/mol
3. CC(F)(OCCPS)c1ccno1; activation energy 52.6 ± 0.9 kcal/mol; energy change -24.7 ± 0.9 kcal/mol

* * *

Reactions of CCCOC[C@H](C)[C@H](C)O
1. C=C(C)C(C)O.CCCO; activation energy 75.4 ± 0.4 kcal/mol; energy change +17.0 ± 0.4 kcal/mol

* * *

Reactions of CN1CNPC1
1. C[NH+]1CN[P-]C1; activation energy 53.0 ± 0.4 kcal/mol; energy change +38.5 ± 0.4 kcal/mol
2. C=NPCNC; activation energy 54.2 ± 0.4 kcal/mol; energy change +16.3 ± 0.4 kcal/mol
3. CN(C)CP=N; activation energy 63.8 ± 0.5 kcal/mol; energy change +13.9 ± 0.4 kcal/mol
4. CN(C=P)CN; activation energy 73.8 ± 0.5 kcal/mol; energy change +12.2 ± 0.4 kcal/mol
5. CN1C=NPC1.[H][H]; activation energy 79.2 ± 0.5 kcal/mol; energy change +19.2 ± 0.4 kcal/mol
6. CN1C=PNC1.[H][H]; activation energy 91.2 ± 0.4 kcal/mol; energy change +27.2 ± 0.4 kcal/mol

* * *

Reactions of CCN1CC1O
1. CCNCC=O; activation energy 41.1 ± 0.4 kcal/mol; energy change -16.1 ± 0.4 kcal/mol
2. [CH2-]/[N+](=C\O)CC; activation energy 49.5 ± 0.4 kcal/mol; energy change +22.4 ± 0.4 kcal/mol
3. C/C=N/CCO; activation energy 56.1 ± 0.5 kcal/mol; energy change -15.8 ± 0.4 kcal/mol
4. C/C=N/C[CH-][OH2+]; activation energy 74.1 ± 0.4 kcal/mol; energy change +64.0 ± 0.4 kcal/mol
5. CCN1C=C1.O; activation energy 87.4 ± 0.5 kcal/mol; energy change +56.4 ± 0.4 kcal/mol

* * *

Reactions of N/C=C(/N)CCl
1. C=C(N)C=N.Cl; activation energy 16.1 ± 0.5 kcal/mol; energy change +10.4 ± 0.4 kcal/mol
2. N=C(CN)CCl; activation energy 64.0 ± 0.4 kcal/mol; energy change -2.3 ± 0.4 kcal/mol
3. N=C/C(N)=C\Cl.[H][H]; activation energy 71.9 ± 0.4 kcal/mol; energy change +28.4 ± 0.4 kcal/mol
4. N=CC(=N)CCl.[H][H]; activation energy 101.1 ± 0.4 kcal/mol; energy change +29.8 ± 0.4 kcal/mol